Calculated reaction energies (gas phase, no zero-point energy; products apart; closed-shell steps only; from a machine-learned potential, ±0.03 eV)

reactant: CCN(N)C(N)(O)OS
product: CCN(N)C(N)=O.OS
reaction energy: -0.30 eV

reactant: CCN(N)C(N)(O)OS
product: CCN(N)C(=N)O.OS
reaction energy: 0.45 eV

reactant: CCN(N)C(N)(O)OS
product: CCN(N)C(=O)OS.N
reaction energy: -0.19 eV

* * *

reactant: CC(=C=O)N(C)CN
product: CC1=C(O)NCN1C
reaction energy: -0.52 eV

reactant: CC(=C=O)N(C)CN
product: CC1C(=O)NCN1C
reaction energy: -1.67 eV

reactant: CC(=C=O)N(C)CN
product: C=N.CNC(C)=C=O
reaction energy: 0.96 eV

reactant: CC(=C=O)N(C)CN
product: CC(=O)/C(C)=N/CN
reaction energy: -1.07 eV

* * *

reactant: C=C1C=NCC1C(=O)OC
product: C=NC1C/C1=C\C(=O)OC
reaction energy: 1.72 eV

reactant: C=C1C=NCC1C(=O)OC
product: C[C@]12C=NC[C@H]1C(=O)OC2
reaction energy: -0.75 eV

reactant: C=C1C=NCC1C(=O)OC
product: C=NC1OC(OC)=CC1=C
reaction energy: 1.39 eV

reactant: C=C1C=NCC1C(=O)OC
product: COC(=O)C1C=NC=C1C
reaction energy: -0.06 eV

* * *

reactant: C/N=N/C(C)(CO)CO
product: C=O.CN/N=C(\C)CO
reaction energy: 0.80 eV

reactant: C/N=N/C(C)(CO)CO
product: C=NNC(C)(CO)CO
reaction energy: -0.01 eV

reactant: C/N=N/C(C)(CO)CO
product: CCC(C=O)/N=N/C.O
reaction energy: 0.22 eV

* * *

reactant: C/C(=[S+]\CCO)C1(Cl)[BH2-]S1
product: C[C@H](SCCO)[C@@]1(Cl)BS1
reaction energy: -0.62 eV

reactant: C/C(=[S+]\CCO)C1(Cl)[BH2-]S1
product: C/C(=[S+]\CCO)C(=S)[BH2-]Cl
reaction energy: 0.68 eV

* * *

reactant: CC1(F)N=CCOC1=N
product: Cc1nccoc1=N.F
reaction energy: 0.07 eV

reactant: CC1(F)N=CCOC1=N
product: C=C/N=C(/C)F.N=C=O
reaction energy: -0.04 eV

reactant: CC1(F)N=CCOC1=N
product: CC(F)(C#N)/N=C\CO
reaction energy: 0.43 eV

reactant: CC1(F)N=CCOC1=N
product: C.N=c1occnc1F
reaction energy: 0.52 eV

reactant: CC1(F)N=CCOC1=N
product: C[C@]1(F)N2C=CO[C@@]21N
reaction energy: 0.98 eV

reactant: CC1(F)N=CCOC1=N
product: CC(F)/N=C\COC#N
reaction energy: 0.87 eV

* * *

reactant: C/C(=C\Br)N(C)CN
product: C/N=C(\C)CBr.C=N
reaction energy: 0.67 eV

reactant: C/C(=C\Br)N(C)CN
product: C/N=C(/C)CBr.C=N
reaction energy: 0.72 eV

reactant: C/C(=C\Br)N(C)CN
product: C=N.CN/C(C)=C/Br
reaction energy: 0.83 eV

reactant: C/C(=C\Br)N(C)CN
product: C/C(N)=C\Br.C=NC
reaction energy: 0.74 eV

reactant: C/C(=C\Br)N(C)CN
product: C[C@H]1[C@H](Br)NCN1C
reaction energy: -0.42 eV

* * *

reactant: CC1C=CN(N)CO1
product: C/C=C/C=N/N.C=O
reaction energy: 0.83 eV

reactant: CC1C=CN(N)CO1
product: C/C=C\C=N\N.C=O
reaction energy: 0.89 eV

reactant: CC1C=CN(N)CO1
product: CC1CC=[N+]([NH-])CO1
reaction energy: 0.59 eV

reactant: CC1C=CN(N)CO1
product: CO/C(C)=C\C=N\N
reaction energy: 0.27 eV